Calculated reaction path (electronic energies, gas phase; from a machine-learned potential, ±0.4 kcal/mol)

CN=C(OC)OC → C.C=NC(=O)OC (loss of methane)

Reactant (Å):
C -0.961 -2.160 -0.121
N -0.419 -1.059 0.659
C 0.004 -0.064 0.010
O -0.014 0.024 -1.330
C 0.483 1.218 -1.937
O 0.526 1.026 0.591
C 0.566 0.973 2.018
H -1.395 -2.887 0.560
H -0.183 -2.656 -0.704
H -1.733 -1.826 -0.817
H 0.379 1.058 -3.003
H 1.527 1.377 -1.681
H -0.102 2.081 -1.628
H 1.177 0.135 2.345
H -0.438 0.852 2.417
H 0.999 1.916 2.329

Transition state (Å), 70.4 kcal/mol above it:
C -0.741 -1.466 -0.159
N -0.014 -0.671 0.725
C 0.755 0.190 0.084
O 0.743 0.356 -1.166
C -1.204 0.467 -2.122
O 1.537 1.026 0.789
C 1.528 0.841 2.203
H -1.523 -2.036 0.333
H -0.144 -2.072 -0.846
H -1.223 -0.720 -0.916
H -0.841 -0.159 -2.921
H -0.816 1.468 -2.085
H -2.254 0.369 -1.872
H 1.793 -0.182 2.461
H 0.547 1.065 2.615
H 2.270 1.532 2.585

Product (Å), at -0.8 kcal/mol:
C -0.155 -1.644 0.306
N 0.147 -0.566 0.908
C 1.127 0.224 0.236
O 1.184 0.367 -0.954
C -2.135 0.504 -2.573
O 1.969 0.855 1.054
C 1.858 0.647 2.468
H -0.922 -2.279 0.734
H 0.322 -1.944 -0.626
H -1.641 0.269 -1.636
H -1.771 -0.164 -3.347
H -1.903 1.530 -2.846
H -3.210 0.390 -2.466
H 2.012 -0.398 2.720
H 0.885 0.968 2.830
H 2.645 1.253 2.900

Changing bonds at start, saddle and product (Å; atoms numbered as listed): C1–H10 1.09, 1.17, 3.10; O4–C5 1.43, 2.17, 3.70; C5–H10 3.93, 1.69, 1.09


C1=C[C@]2([O+]=C1)[C@H]1CC[C@H]12 → O=C/C=C\C1=CCC[CH+]1

Reactant (Å):
C 0.427 -1.935 0.600
C 0.339 -0.948 1.798
C 0.957 0.133 0.915
C 1.046 -0.816 -0.234
C 0.040 0.350 -0.304
C 0.191 1.445 -1.199
C -1.061 1.828 -1.619
C -1.944 0.963 -0.972
O -1.338 0.099 -0.205
H -0.496 -2.362 0.225
H 1.152 -2.726 0.774
H 1.019 -1.217 2.601
H -0.643 -0.733 2.208
H 1.590 0.960 1.198
H 1.762 -0.885 -1.039
H 1.140 1.875 -1.480
H -1.331 2.618 -2.297
H -3.020 0.900 -1.008

Transition state (Å), 17.9 kcal/mol above it:
C 0.541 -1.972 0.661
C 0.452 -0.997 1.837
C 0.729 0.256 1.045
C 0.842 -0.941 -0.397
C 0.144 0.281 -0.242
C 0.233 1.414 -1.176
C -0.945 1.859 -1.639
C -2.023 1.069 -1.069
O -1.697 0.163 -0.291
H -0.357 -2.542 0.429
H 1.369 -2.663 0.779
H 1.235 -1.179 2.565
H -0.503 -0.945 2.357
H 1.292 1.108 1.404
H 1.499 -1.089 -1.244
H 1.195 1.826 -1.441
H -1.095 2.673 -2.327
H -3.078 1.230 -1.288

Product (Å), at -4.9 kcal/mol:
C 0.731 -1.965 0.680
C 0.654 -0.994 1.850
C 0.542 0.321 1.210
C 0.652 -1.099 -0.503
C 0.513 0.244 -0.175
C 0.373 1.371 -1.122
C -0.807 1.801 -1.585
C -2.100 1.184 -1.192
O -2.172 0.244 -0.427
H -0.096 -2.683 0.655
H 1.642 -2.569 0.662
H 1.521 -1.032 2.517
H -0.217 -1.159 2.493
H 0.468 1.250 1.764
H 0.680 -1.473 -1.519
H 1.288 1.856 -1.438
H -0.837 2.632 -2.276
H -3.005 1.623 -1.631

Bond lengths, start to saddle to product (Å; atoms in order): C3–C4 1.49, 1.88, 2.23; C5–O9 1.40, 1.84, 2.70